Computed reactions and their energies (electronic energies, gas phase; products apart; ±0.6 kcal/mol)

CCC(C)([SH:1])[N:2](C)O → CCC(C)([S-:1])[NH+:2](C)O ([1,3] hydrogen shift): broken S1–H3; formed N2–H3; reaction energy 10.7 kcal/mol

CCC(C)(S)[N:1](C)[OH:2] → CCC(C)(S)[NH+:1](C)[O-:2] ([1,2] hydrogen shift): broken O2–H3; formed N1–H3; reaction energy 14.3 kcal/mol

CC[C:1](C)([SH:2])[N:3](C)[OH:4] → CC[C:1](C)([N:3](C)[SH:2])[OH:4] (rearrangement): broken C1–S2, N3–O4; formed C1–O4, S2–N3; reaction energy -25.4 kcal/mol

CCC(C)(S)[N:1]([CH3:2])[OH:3] → CCC(C)(S)[N:1]=[CH2:2].[OH2:3] (loss of water): broken N1–O3, C2–H4; formed O3–H4; reaction energy -23.5 kcal/mol

CC[C:1](C)([SH:2])[N:3](C)[OH:4] → CC/[C:1](C)=[N:3]/C.[SH:2][OH:4] (fragmentation): broken C1–S2, N3–O4; formed S2–O4; reaction energy -2.7 kcal/mol

CCN(C)[C:3](C)(N=[O:4])[S:2][CH2:1]C → CCN(C)/[C:3](C)=N/[OH:4].C[CH:1]=[S:2] (fragmentation): broken C1–H5, S2–C3; formed O4–H5; reaction energy -2.6 kcal/mol

CCSC(C)(N=O)[N:1](C)[CH2:2][CH3:3] → CCSC(C)(N=O)[NH:1]C.[CH2:2]=[CH2:3] (loss of ethylene): broken N1–C2, C3–H4; formed N1–H4; reaction energy 18.8 kcal/mol

C[C@@H:1]1[PH:2][NH:3][C@:4]1(C)N → C/[CH:1]=[C:4](/C)N.[PH:2]=[NH:3] (retro-[2+2] cycloaddition): broken C1–P2, N3–C4; reaction energy 28.5 kcal/mol

C[C@@H]1P[NH:1][C@:2]1(C)[NH2:3] → CC(P[NH2:1])[C:2](C)=[NH:3] (rearrangement): broken N1–C2, N3–H4; formed N1–H4; reaction energy -7.7 kcal/mol

C[C@@H:1]1[PH:2][NH:3][C@:4]1(C)N → C[C:4](N)=[NH:3].C[CH:1]=[PH:2] (retro-[2+2] cycloaddition): broken C1–C4, P2–N3; reaction energy 17.6 kcal/mol

C[C@@H:1]1PN[C@:2]1(C)[NH2:3] → C[CH2:1]PN[C:2](C)=[NH:3] (rearrangement): broken C1–C2, N3–H4; formed C1–H4; reaction energy -12.6 kcal/mol